Loss of methanethiol, calculated barrier and reaction energy (electronic energies, gas phase; products apart; closed-shell steps only)

barrier, reaction energy in eV
CSC(C)(N)C(=O)F → CC(=N)C(=O)F.CS: 2.11 ± 0.09, +0.86 ± 0.03
CSNCC(=O)O → CS.N=CC(=O)O: 2.76 ± 0.02, +0.48 ± 0.02
CSC(C)(CN)CN → C=C(CN)CN.CS: 3.02 ± 0.03, +1.10 ± 0.02
CC(/C=N\O)CS → C/C=C/N=O.CS: 3.18 ± 0.02, +1.52 ± 0.02